Computed reactions, easiest found (electronic energies, gas phase; products apart; closed-shell steps only; machine-learned potential)

Reactant: O=C(O)[C@H]1[C@H]2[C@@H](c3ccc(F)cc3)[C@@H]12
Product: O=C1O[C@H]2C=C(F)C=C[C@@H]2[C@@H]2[C@@H]3[C@H]1[C@H]23
Reaction energy: +115 ± 4 kJ/mol
Barrier: 287 ± 4 kJ/mol

Reactant: CC(=O)O[C@@H]1[C@H]2C[C@H]21
Product: C=C/C=C/OC(C)=O
Reaction energy: -119 ± 1 kJ/mol
Barrier: 165 ± 1 kJ/mol

Reactant: CC(=O)O[C@@H]1[C@H]2C[C@H]21
Product: C=C(O)O[C@@H]1[C@H]2C[C@H]21
Reaction energy: +118 ± 1 kJ/mol
Barrier: 311 ± 1 kJ/mol

Reactant: CC(=O)O[C@@H]1[C@H]2C[C@H]21
Product: C=C=O.O[C@H]1[C@@H]2C[C@H]12
Reaction energy: +155 ± 1 kJ/mol
Barrier: 316 ± 1 kJ/mol

Reactant: CP(C)[C@@H]1[C@H]2[C@@H]([SiH3])[C@H]21
Product: CP(C)[C@H]1[C@@H]2C[SiH2][C@@H]21
Reaction energy: -118 ± 2 kJ/mol
Barrier: 226 ± 2 kJ/mol

Reactant: CP(C)[C@@H]1[C@H]2[C@@H]([SiH3])[C@H]21
Product: CP(C)[C@H]1C[C@@H]2[SiH2][C@H]12
Reaction energy: -41 ± 2 kJ/mol
Barrier: 260 ± 2 kJ/mol

Reactant: CP(C)[C@@H]1[C@H]2[C@@H]([SiH3])[C@H]21
Product: CP(C)CC1=CC1[SiH3]
Reaction energy: +18 ± 2 kJ/mol
Barrier: 298 ± 2 kJ/mol

Reactant: CS[C@H]1[C@H]2[C@H](C(C)C)[C@@H]12
Product: CS/C=C\C=C\C(C)C
Reaction energy: -116 ± 3 kJ/mol
Barrier: 236 ± 3 kJ/mol

Reactant: CS[C@H]1[C@H]2[C@H](C(=O)O)[C@@H]12
Product: CS/C=C/C=C/C(=O)O
Reaction energy: -133 ± 3 kJ/mol
Barrier: 168 ± 3 kJ/mol

Reactant: CS[C@H]1[C@H]2[C@H](C(=O)O)[C@@H]12
Product: CS[C@H]1[C@H]2C[C@H]21.O=C=O
Reaction energy: -14 ± 3 kJ/mol
Barrier: 322 ± 3 kJ/mol

Reactant: CS[C@H]1[C@H]2[C@H](C(=O)O)[C@@H]12
Product: CS[C@@H]1[C@@H]2C(=C(O)O)[C@H]12
Reaction energy: +161 ± 3 kJ/mol
Barrier: 353 ± 3 kJ/mol

Reactant: C#C[C@@H]1[C@H]2[C@H](CC=C)[C@@H]12
Product: C#C/C=C\C=C/CC=C
Reaction energy: -124 ± 2 kJ/mol
Barrier: 282 ± 9 kJ/mol